Calculated reactions (electronic energies, gas phase; relative to separate molecules; products apart, ions in contact; closed-shell steps only)

reactant: NCC(=[O:1])[C:2](=O)[CH:3](N)[NH2:4]
product: NCC([OH:1])=[C:2]=O.N[CH:3]=[NH:4]
bonds: broken C2–C3, N4–H5; formed O1–H5
reaction energy: 138 ± 3 kJ/mol
barrier: 197 ± 3 kJ/mol

reactant: NCC(=O)[C:1](C([NH2:3])[NH2:4])=[O:2]
product: NCC(=O)[C@@:1]1([OH:2])[C@H]([NH2:3])[NH:4]1
bonds: broken N3–H5, N4–H6; formed C1–N4, O2–H5, N3–H6
reaction energy: 54 ± 3 kJ/mol
barrier: 224 ± 3 kJ/mol

reactant: O=C(O)[C@@H]1CC[O:1][C@@H:2]1[SH:3]
product: O=C(O)C(CC[OH:1])[CH:2]=[S:3]
bonds: broken O1–C2, S3–H4; formed O1–H4
reaction energy: 44 ± 3 kJ/mol
barrier: 154 ± 3 kJ/mol

reactant: O=[C:1]([OH:2])[C@@H:3]1CCO[C@@H:4]1[SH:5]
product: C1C[CH:3]=[CH:4]O1.O=[C:1]=[O:2].[SH2:5]
bonds: broken C1–C3, O2–H6, C4–S5; formed S5–H6
reaction energy: 60 ± 3 kJ/mol
barrier: 204 ± 3 kJ/mol

reactant: O=C(O)[C@@H:1]1CCO[C@@H:2]1[SH:3]
product: O=C(O)[CH2:1]CCO[CH:2]=[S:3]
bonds: broken C1–C2, S3–H4; formed C1–H4
reaction energy: 12 ± 3 kJ/mol
barrier: 326 ± 3 kJ/mol

reactant: CCCC(C#CC=[O:2])=[CH2:1]
product: CCCC1=C=C=C[O:2][CH2:1]1
bonds: formed C1–O2
reaction energy: 215 ± 2 kJ/mol
barrier: 244 ± 2 kJ/mol

reactant: C=[C:1](C#[C:2]C=O)[CH2:3][CH2:4]C
product: C=[C:1]=C=[CH:2]C=O.C[CH:4]=[CH2:3]
bonds: broken C1–C3, C4–H5; formed C2–H5
reaction energy: 129 ± 2 kJ/mol
barrier: 245 ± 2 kJ/mol

reactant: C=C(C#[C:1][CH:2]=O)CCC
product: C=C(C#[CH:1])CCC.[O+]#[C-:2]
bonds: broken C1–C2, C2–H3; formed C1–H3
reaction energy: 1 ± 2 kJ/mol
barrier: 306 ± 2 kJ/mol

reactant: CCCC(=[CH2:1])[C:2]#CC=[O:3]
product: CCCC1=[CH:1][C:2]1=C=C[OH:3]
bonds: broken C1–H4; formed C1–C2, O3–H4
reaction energy: 174 ± 2 kJ/mol
barrier: 332 ± 2 kJ/mol

reactant: C=C([C:1]#[C:2]C=O)[CH2:3]CC
product: C=C1/[C:1](=[CH:2]\C=O)[CH:3]1CC
bonds: broken C3–H4; formed C1–C3, C2–H4
reaction energy: 42 ± 2 kJ/mol
barrier: 333 ± 8 kJ/mol

reactant: O=CC#C[C:2](CC[CH3:3])=[CH2:1]
product: O=CC#C[CH:2]1CC[CH2:3][CH2:1]1
bonds: broken C3–H4; formed C1–C3, C2–H4
reaction energy: -50 ± 2 kJ/mol
barrier: 410 ± 2 kJ/mol

reactant: CCNC(=[NH:1])[CH:2](O)[CH2:3][NH2:4]
product: CCN/C([NH2:1])=[CH:2]/O.[CH2:3]=[NH:4]
bonds: broken C2–C3, N4–H5; formed N1–H5
reaction energy: 166 ± 3 kJ/mol
barrier: 236 ± 3 kJ/mol

reactant: CCNC(=[NH:1])[CH:2](O)CN
product: CCN/C([NH2:1])=[C:2](\O)CN
bonds: broken C2–H3; formed N1–H3
reaction energy: 53 ± 3 kJ/mol
barrier: 274 ± 3 kJ/mol

reactant: CC[NH:1]C(=N)[CH:2](O)CN
product: CC[NH2+:1]/C([NH-])=[C:2](/O)CN
bonds: broken C2–H3; formed N1–H3
reaction energy: 205 ± 3 kJ/mol
barrier: 339 ± 3 kJ/mol

reactant: N=C(C(O)CN)[NH:3][CH2:2][CH3:1]
product: N=C(C(O)CN)[NH2:3].[CH2:1]=[CH2:2]
bonds: broken C1–H4, C2–N3; formed N3–H4
reaction energy: 96 ± 3 kJ/mol
barrier: 365 ± 3 kJ/mol

reactant: C[CH2:1][NH:2][C:3](C(O)CN)=[NH:4]
product: C[CH:1]=[NH:2].NCC(O)[C:3][NH2:4]
bonds: broken C1–H5, N2–C3; formed N4–H5
reaction energy: 247 ± 3 kJ/mol
barrier: 393 ± 3 kJ/mol

reactant: C1=[N+]=C[NH:2]C=1[O-:1].CC(C)[C:4](Cl)=[CH2:3]
product: CC(C)[CH:4](Cl)[CH2:3][O:1]C1=C=NC=[N:2]1
bonds: broken N2–H5; formed O1–C3, H5–C4
reaction energy: -9 ± 9 kJ/mol
barrier: 191 ± 9 kJ/mol

reactant: ClCC[C:1]1([Cl:2])C[NH:3]1
product: ClCC[C:1]1=[N:3]C1.[ClH:2]
bonds: broken C1–Cl2, N3–H4; formed Cl2–H4
reaction energy: 97 ± 2 kJ/mol
barrier: 174 ± 2 kJ/mol

reactant: ClCC[C:1]1(Cl)N[CH2:2]1
product: ClCC/[C:1](Cl)=[NH+]\[CH2-:2]
bonds: broken C1–C2
reaction energy: 104 ± 2 kJ/mol
barrier: 189 ± 2 kJ/mol

reactant: ClCC[C:1]1([Cl:2])[CH2:3][NH:4]1
product: ClCC[C:1]([CH2:3][Cl:2])=[NH:4]
bonds: broken C1–Cl2, C3–N4; formed Cl2–C3
reaction energy: -72 ± 2 kJ/mol
barrier: 242 ± 2 kJ/mol

reactant: ClCC[C:1]1(Cl)[CH2:2][NH:3]1
product: ClCC/[C:1](Cl)=[N:3]/[CH3:2]
bonds: broken C1–C2, N3–H4; formed C2–H4
reaction energy: -66 ± 2 kJ/mol
barrier: 256 ± 2 kJ/mol

reactant: ClC1([CH2:3][CH2:2][Cl:1])CN1
product: ClC1([CH:3]=[CH2:2])CN1.[ClH:1]
bonds: broken Cl1–C2, C3–H4; formed Cl1–H4
reaction energy: 84 ± 2 kJ/mol
barrier: 261 ± 2 kJ/mol

reactant: ClCC[C:1]1([Cl:2])[CH2:3][NH:4]1
product: ClCC[C:1]1=[CH:3][NH2+:4]1.[Cl-:2]
bonds: broken C1–Cl2, C3–H5; formed N4–H5
reaction energy: 184 ± 2 kJ/mol
barrier: 298 ± 2 kJ/mol

reactant: C=CSS[C:1](Cl)([Br:2])[O:3][CH2:4][OH:5]
product: C=CSS[C:1](Cl)=[O:3].[BrH:2].[CH2:4]=[O:5]
bonds: broken C1–Br2, O3–C4, O5–H6; formed Br2–H6
reaction energy: 36 ± 3 kJ/mol
barrier: 75 ± 3 kJ/mol

reactant: OCO[C:4](Cl)([S:3][S:2]C=[CH2:1])[Br:5]
product: C([CH2:1][Br:5])=[S:2].OCO[C:4](Cl)=[S:3]
bonds: broken S2–S3, C4–Br5; formed C1–Br5
reaction energy: 40 ± 3 kJ/mol
barrier: 134 ± 3 kJ/mol

reactant: OC[O:5][C:4](Cl)(Br)[S:3][S:2]C=[CH2:1]
product: Cl[C:4](Br)=[S:3].OC[O:5][CH2:1]C=[S:2]
bonds: broken S2–S3, C4–O5; formed C1–O5
reaction energy: 102 ± 3 kJ/mol
barrier: 286 ± 3 kJ/mol

reactant: C[C@@]1(O)[C@@H:1]2N=C[C@:2]12N
product: CC1(O)[CH:1]=NC=[C:2]1N
bonds: broken C1–C2
reaction energy: -208 ± 2 kJ/mol
barrier: 65 ± 9 kJ/mol